Computed reactions, easiest found (gas phase, electronic energies; products apart; closed-shell steps only; from a machine-learned potential, ±3 kJ/mol)

**CC/C=N\CC(=O)OC**
  CC/C=[NH+]\C=C(/[O-])OC   energy change 52 kJ/mol, barrier 282 kJ/mol
  CC/C=N\C=C(\O)OC   energy change 93 kJ/mol, barrier 304 kJ/mol
  CC[C@H]1N=C[C@@H](OC)O1   energy change 34 kJ/mol, barrier 325 kJ/mol
  C.C=C/N=C/C(=O)OC   energy change 78 kJ/mol, barrier 339 kJ/mol